Computed reactions, easiest found (gas phase, electronic energies; products apart; ±0.03 eV)

Reactant: CC(C)SC(C)(N)CCS
Product: CC(=N)CCS.CC(C)S
Barrier: 1.86 eV
Reaction energy: 0.57 eV

Reactant: CC(C)SC(C)(N)CCS
Product: C=CC(C)(N)SC(C)C.S
Barrier: 3.32 eV
Reaction energy: 0.85 eV

Reactant: CC(C)SC(C)(N)CCS
Product: C=C(CCS)SC(C)C.N
Barrier: 3.40 eV
Reaction energy: 0.72 eV

Reactant: CC(C)SC(C)(N)CCS
Product: CC(=N)SC(C)C.CCS
Barrier: 4.36 eV
Reaction energy: 0.48 eV